[1,5] hydrogen shift, calculated barrier (gas phase, no zero-point energy; closed-shell steps only; machine-learned potential)

(barrier; kJ/mol)
- N#CSC[BH2-]OC=[N+]=C=C=S → N#CSCBO/C=N\C=C=S: 8 ± 9
- C/C=C(F)/C(F)=C(/C)CC → C/C=C(C)/C(F)=C(/F)CC: 177 ± 3
- CC1=C(N=N)CC=NC1 → C=C1CN=CC/C1=N/N: 192 ± 3
- CCO/C(C)=C(F)/C=N\O → C=C(OCC)/C(F)=C\NO: 217 ± 3
- CC[C@@]1(Cl)C2=NN[C@H]1CC=C2 → CC[C@@]1(Cl)C2=CC=C[C@@H]1NN2: 249 ± 9
- C=CC(=O)N(N)C(=S)Cl → C/C=C(/[O-])[N+](=N)C(=S)Cl: 256 ± 9